Calculated reaction path (gas phase, electronic energies; machine-learned potential, ±2 kJ/mol)

CBCOCCCC → CBC(CC)COC

Reactant (Å):
C -2.16 0.70 -3.07
B -2.16 0.36 -1.55
C -1.43 -0.93 -1.04
O -1.43 -1.18 0.36
C -0.65 -0.26 1.08
C 0.85 -0.52 0.99
C 1.65 0.43 1.87
C 3.14 0.14 1.82
H -3.16 0.94 -3.43
H -1.58 1.63 -3.19
H -1.71 -0.06 -3.71
H -2.73 1.07 -0.78
H -1.97 -1.77 -1.50
H -0.42 -1.00 -1.46
H -0.87 0.77 0.76
H -0.96 -0.35 2.12
H 1.03 -1.56 1.29
H 1.19 -0.43 -0.04
H 1.46 1.46 1.55
H 1.29 0.35 2.90
H 3.35 -0.87 2.17
H 3.52 0.22 0.81
H 3.70 0.83 2.45

Transition state (Å), 210 kJ/mol above it:
C -0.08 0.34 -2.16
B -0.75 0.10 -0.75
C -1.81 -1.35 -0.55
O -1.90 -1.55 0.86
C -0.99 -0.73 1.61
C 0.19 -0.35 0.73
C 0.95 0.90 1.18
C 2.27 1.09 0.44
H -0.84 0.39 -2.95
H 0.46 1.29 -2.19
H 0.63 -0.44 -2.45
H -1.46 0.91 -0.24
H -2.73 -0.96 -0.96
H -1.57 -2.30 -1.04
H -1.50 0.17 1.96
H -0.70 -1.33 2.48
H 0.91 -1.18 0.69
H -0.44 -1.02 -0.34
H 0.32 1.77 1.06
H 1.17 0.80 2.25
H 2.94 0.24 0.61
H 2.11 1.17 -0.63
H 2.78 1.99 0.78

Product (Å), at -2 kJ/mol:
C 0.60 -0.02 -2.19
B -0.17 0.32 -0.88
C -2.08 -1.83 -0.40
O -1.38 -2.02 0.79
C -0.90 -0.81 1.34
C 0.25 -0.17 0.55
C 0.74 1.04 1.36
C 1.94 1.75 0.73
H -0.05 -0.14 -3.06
H 1.23 0.85 -2.41
H 1.27 -0.88 -2.12
H -1.09 1.09 -0.93
H -2.91 -1.14 -0.27
H -2.46 -2.80 -0.71
H -1.73 -0.09 1.41
H -0.57 -1.05 2.35
H 1.06 -0.91 0.51
H -1.44 -1.46 -1.21
H -0.09 1.76 1.46
H 1.00 0.72 2.37
H 2.76 1.04 0.57
H 1.68 2.18 -0.24
H 2.30 2.55 1.36

Changing bonds at start, saddle and product (Å; atoms numbered as listed): B2–C3 1.56, 1.80, 2.92; C6–H18 1.09, 1.42, 2.75; B2–C6 4.03, 1.82, 1.57; C3–H18 2.85, 1.42, 1.10